Easiest reactions found, calculated (gas phase, no zero-point energy; products apart; ±0.019 eV)

Start: S=C(Cl)C1=CC1

| product | barrier (eV) | reaction energy (eV) |
|---|---|---|
| C=CC1=C(Cl)S1 | 1.15 | +0.02 |
| Cl.S=C=C1C=C1 | 2.26 | +1.42 |
| SC(Cl)=C1C=C1 | 2.30 | +0.44 |